Computed reactions, easiest found (electronic energies, gas phase; products apart; closed-shell steps only)

Reactant: CN/C=C(/C)C#COC
Product: C/N=C/C(C)=C=COC
Reaction energy: -12 ± 1 kcal/mol
Barrier: 36 ± 1 kcal/mol

---

Reactant: C[C@H](O)[C@]1(C=O)CCOC1
Product: CC=O.O/C=C1/CCOC1
Reaction energy: 25 ± 1 kcal/mol
Barrier: 39 ± 1 kcal/mol

Reactant: C[C@H](O)[C@]1(C=O)CCOC1
Product: C/C(O)=C1/CCOC1.C=O
Reaction energy: 28 ± 1 kcal/mol
Barrier: 67 ± 1 kcal/mol

Reactant: C[C@H](O)[C@]1(C=O)CCOC1
Product: C=CC1(C=O)CCOC1.O
Reaction energy: 18 ± 1 kcal/mol
Barrier: 73 ± 1 kcal/mol

Reactant: C[C@H](O)[C@]1(C=O)CCOC1
Product: CC=O.O=CC1CCOC1
Reaction energy: 17 ± 1 kcal/mol
Barrier: 91 ± 1 kcal/mol

---

Reactant: O[C@]1(F)N[C@H]1[SiH3]
Product: NC([SiH3])C(=O)F
Reaction energy: -30 ± 1 kcal/mol
Barrier: 43 ± 1 kcal/mol

Reactant: O[C@]1(F)N[C@H]1[SiH3]
Product: F.O=C1NC1[SiH3]
Reaction energy: 12 ± 1 kcal/mol
Barrier: 44 ± 1 kcal/mol

Reactant: O[C@]1(F)N[C@H]1[SiH3]
Product: O=C(F)NC[SiH3]
Reaction energy: -38 ± 1 kcal/mol
Barrier: 46 ± 1 kcal/mol

Reactant: O[C@]1(F)N[C@H]1[SiH3]
Product: O/C(F)=[NH+]/[CH-][SiH3]
Reaction energy: 26 ± 1 kcal/mol
Barrier: 59 ± 2 kcal/mol

---

Reactant: C[C@H]1[C@@H]2SP[C@@H]([C@@H]2O)C1(C)C
Product: CC1C2C(O)C([PH]2=S)C1(C)C
Reaction energy: 12 ± 1 kcal/mol
Barrier: 78 ± 2 kcal/mol

Reactant: C[C@H]1[C@@H]2SP[C@@H]([C@@H]2O)C1(C)C
Product: C[C@H]1[C@@H](C=O)SPCC1(C)C
Reaction energy: 7 ± 1 kcal/mol
Barrier: 82 ± 1 kcal/mol

Reactant: C[C@H]1[C@@H]2SP[C@@H]([C@@H]2O)C1(C)C
Product: CC1C2S[PH]3=C(C23)C1(C)C.O
Reaction energy: 63 ± 1 kcal/mol
Barrier: 85 ± 1 kcal/mol

Reactant: C[C@H]1[C@@H]2SP[C@@H]([C@@H]2O)C1(C)C
Product: C[C@H]1CSP[C@@H](C=O)C1(C)C
Reaction energy: 4 ± 1 kcal/mol
Barrier: 85 ± 1 kcal/mol

Reactant: C[C@H]1[C@@H]2SP[C@@H]([C@@H]2O)C1(C)C
Product: C[C@H]1[C@@H](CO)SP=CC1(C)C
Reaction energy: 8 ± 1 kcal/mol
Barrier: 93 ± 1 kcal/mol

---

Reactant: CN(N)C(=O)Br
Product: Br.CN1NC1=O
Reaction energy: 41 ± 1 kcal/mol
Barrier: 49 ± 1 kcal/mol

Reactant: CN(N)C(=O)Br
Product: CN=C=O.NBr
Reaction energy: 13 ± 1 kcal/mol
Barrier: 61 ± 1 kcal/mol

Reactant: CN(N)C(=O)Br
Product: C=NC(=O)Br.N
Reaction energy: 3 ± 1 kcal/mol
Barrier: 74 ± 1 kcal/mol

Reactant: CN(N)C(=O)Br
Product: CN1NC1(O)Br
Reaction energy: 33 ± 1 kcal/mol
Barrier: 75 ± 1 kcal/mol

Reactant: CN(N)C(=O)Br
Product: CO/C(Br)=N/N
Reaction energy: 19 ± 1 kcal/mol
Barrier: 77 ± 1 kcal/mol

---

Reactant: C=C(C)OPC
Product: C[P-][O+]=C(C)C
Reaction energy: 27 ± 1 kcal/mol
Barrier: 42 ± 1 kcal/mol

Reactant: C=C(C)OPC
Product: CPCC(C)=O
Reaction energy: -7 ± 1 kcal/mol
Barrier: 46 ± 1 kcal/mol

Reactant: C=C(C)OPC
Product: C=P.CC(C)=O
Reaction energy: 23 ± 1 kcal/mol
Barrier: 47 ± 1 kcal/mol

Reactant: C=C(C)OPC
Product: CC/C(C)=[O+]\[PH-]
Reaction energy: 33 ± 1 kcal/mol
Barrier: 76 ± 1 kcal/mol

Reactant: C=C(C)OPC
Product: C=CC.CP=O
Reaction energy: 11 ± 1 kcal/mol
Barrier: 80 ± 1 kcal/mol

Reactant: C=C(C)OPC
Product: C=C=C.CPO
Reaction energy: 31 ± 1 kcal/mol
Barrier: 84 ± 1 kcal/mol